Easiest reactions found, calculated (gas phase, no zero-point energy; reactants and products apart; closed-shell steps only; from a machine-learned potential)

C[C@@H]1SCN[C@@]1(O)Br

| product | barrier (kcal/mol) | reaction energy (kcal/mol) |
|---|---|---|
| Br.CC1SCNC1=O | 5.8 ± 0.6 | -2.7 ± 0.6 |
| CC(SCN)C(=O)Br | 34.8 ± 0.6 | 3.0 ± 0.6 |
| C[C@@H]1SC[NH2+][C@@]1([O-])Br | 38.5 ± 0.6 | 12.3 ± 0.6 |
| C=N[C@@](O)(Br)[C@H](C)S | 58.6 ± 0.6 | 16.8 ± 0.6 |

C/C=C1/CCC(N)C1

| product | barrier (kcal/mol) | reaction energy (kcal/mol) |
|---|---|---|
| C=C(CC)CCC=N | 56.1 ± 0.6 | 12.2 ± 0.6 |
| CC=C1CC=CC1.N | 73.0 ± 0.6 | 14.4 ± 0.6 |
| CC[C@@]12CC[C@@H](C1)N2 | 92.0 ± 0.6 | 16.0 ± 0.6 |

COOC(C=O)OC#CC=S

| product | barrier (kcal/mol) | reaction energy (kcal/mol) |
|---|---|---|
| COO/C=C/OC(=C=O)C=S | 26.2 ± 0.8 | -14.7 ± 0.8 |
| COOC=C=O.O=C=CC=S | 42.8 ± 0.8 | -13.1 ± 0.8 |

CC[C@@]1(C)OCCC[C@@H]1O

| product | barrier (kcal/mol) | reaction energy (kcal/mol) |
|---|---|---|
| CCC1(C)C=CCCO1.O | 73.5 ± 0.4 | 12.7 ± 0.4 |
| C=CC[C@H](O)[C@](C)(O)CC | 82.6 ± 0.4 | 11.7 ± 0.4 |
| CCCOC(C)(C=O)CC | 90.4 ± 0.4 | 11.5 ± 0.4 |
| CC[C@H](C)[C@@H](O)CCC=O | 90.9 ± 2.1 | 4.7 ± 0.4 |
| CCC(C)OCCCC=O | 99.1 ± 0.4 | 13.5 ± 0.4 |

CP1CC=C1N.O=C1C2=C1C2

| product | barrier (kcal/mol) | reaction energy (kcal/mol) |
|---|---|---|
| CP1C[C@@H]([C@]23C[C@H]2C3=O)C1=N | -5.3 ± 0.8 | -65.4 ± 0.8 |
| CP1C=CC1(N)OC1C2=C1C2 | 57.6 ± 1.0 | 10.2 ± 0.8 |

CC#CC(N)(CN)C[SiH3]

| product | barrier (kcal/mol) | reaction energy (kcal/mol) |
|---|---|---|
| C=N.CC=C=C(N)C[SiH3] | 51.3 ± 0.6 | 22.8 ± 0.6 |
| C/C=C1\[SiH2]CC1(N)CN | 52.6 ± 0.6 | -17.1 ± 0.6 |
| CC#C/C(=C\[SiH3])CN.N | 61.1 ± 0.6 | 12.3 ± 0.6 |
| C=[SiH2].CC=C=C(N)CN | 63.9 ± 0.7 | 41.8 ± 0.6 |
| CC1=CC(N)(C[SiH3])CN1 | 85.5 ± 0.6 | -28.2 ± 0.6 |
| C/C=C1/NC1(CN)C[SiH3] | 91.6 ± 0.7 | 6.3 ± 0.6 |
| C=N.CC#CC(N)C[SiH3] | 97.6 ± 0.6 | 25.2 ± 0.6 |